[3,3] sigmatropic shift, calculated (gas phase, no zero-point energy; closed-shell steps only; machine-learned potential)

(reaction energy; eV)
C#C/C(=C/N)OC#CCN>>NC=C=C=CC(=C=O)CN  -1.56 ± 0.03
C#CCC(=O)OCC#CC>>C#CCC(=O)OC(C)=C=C  0.10 ± 0.02
C=C(C)OC(F)(C=O)OCC>>CCO/C(F)=C/OCC(C)=O  0.49 ± 0.03
COc1ccc(COC(C)=O)cc1>>C=C1C=CC(OC)=CC1OC(C)=O  1.18 ± 0.02
C#CCCC(=O)OC>>C=C=COC(=C)OC  1.74 ± 0.01
O=CSB1NC(=O)OC1=C=S>>O=CSB1C#CSOC(=O)N1  2.03 ± 0.03